Loss of hydrogen chloride, calculated barrier and reaction energy (electronic energies, gas phase; products apart; closed-shell steps only; from a machine-learned potential, ±0.6 kcal/mol)

barrier, reaction energy in kcal/mol
CCOC(Cl)(Cl)C(O)Cl → CCO/C(Cl)=C(\O)Cl.Cl: 44, 21
CC(Cl)(Cl)SCF → C=C(Cl)SCF.Cl: 46, 16
CC1(C)CP1Cl → CC12CP1C2.Cl: 70, 39
NC(O)(Cl)CCS → Cl.N/C(O)=C\CS: 20, 17
C=CS[C@H](C)[C@H](Cl)C#CN → C=CS/C(C)=C/C#CN.Cl: 45, 12
C[C@H]1CON[C@@]1(C)Cl → C=C1NOCC1C.Cl: 26, 21
CN[C@]1(C[C@H](S)Cl)C=C1C → CNC1(CC=S)C=C1C.Cl: 41, 16
C=CC(CCl)OC#N → C=CC(=C)OC#N.Cl: 69, 13
CC1=COC(N)(Cl)S1 → Cc1coc(=N)s1.Cl: 13, 4
CC/C(Cl)=C/F → CC=C=CF.Cl: 79, 32